Calculated barriers (electronic energies, gas phase; relative to separate molecules; closed-shell steps only)

product, barrier (kcal/mol)

C#C/C=C(\N)F.CC=C=C(N)N
C#C[C@H]1C(N)(N)/C(=C\C)[C@]1(N)F	18.0 ± 0.8
C#C[C@H]([C@@H](N)F)C(N)(N)C#CC	37.7 ± 0.8
C#CCC(N)(F)C(N)(N)C#CC	39.8 ± 0.9
CC1CNC2=C1OC2
C=C1NCC(C)C1=O	24.4 ± 0.6
F/C(Cl)=C1/[C@@H]2O[C@H]12
O=CC=C=C(F)Cl	15.8 ± 0.5
SCC1=CNC1
C=C(C=N)CS	30.4 ± 0.4
[S-]CC1C=[NH+]C1	47.3 ± 0.4
C=C1CNC1S	47.6 ± 2.0
SCC1C=[NH+][CH-]1	56.7 ± 0.4
C1NCC12CS2	58.1 ± 0.4
C[C@H]1N[C@H]2NOC1=NO2
CC(NC=N)C(=O)N=O	4.9 ± 2.1
C[C@H]1N[C@H]2[N-]OC1=[NH+]O2	33.8 ± 0.7
C/C(Br)=C(\N)CS
C[C@H](Br)[C@@]1(N)CS1	40.0 ± 0.5
CC(Br)C(=N)CS	65.9 ± 0.5
C=C(N)C(=C)Br.S	67.4 ± 2.1
C=C(Br)C(=N)CS.[H][H]	68.9 ± 0.5
Br.C=C=C(N)CS	69.9 ± 0.5
C/C(Br)=C\N.C=S	88.7 ± 0.5
CC[C@H](C)[C@H](C=O)NC
C=N.CCC(C)/C=C/O	54.6 ± 0.6
CCC(CF)(OC)C(C)C
CCC(CF)=C(C)C.CO	72.6 ± 0.7
CCC(OC)=C(C)C.CF	89.9 ± 2.1
C.CC(C)C(=O)C(C)CF	98.1 ± 0.7
CC/C(=C/F)OC.CCC	115.6 ± 0.7
CCS[C@H](N)[C@H](S)CC
CCC=S.CCSCN	78.2 ± 0.6
CC1(Br)CCNCS1
C[C-]1CCNC[S+]1Br	26.9 ± 0.6
Br.CC1=CCNCS1	35.6 ± 0.6
C/C(Br)=C/CNCS	83.1 ± 2.1
C[C@H]1S[C@@H]2[C@@H](C)[C@]12S
C/C=C(\S)C(C)C=S	36.5 ± 2.1
C[C@H]1[S+]=C[C@@H](C)[C@@H]1[S-]	50.9 ± 0.6
CC1=C[C@@]1(S)[C@@H](C)S	62.9 ± 2.1
CCS[C@H]1C(=S)[C@@H]1C	76.6 ± 0.6
C=C(F)C1=CCC=C1
C=C(F)C1=CC=CC1	29.4 ± 0.6
FC1=C2C=CCC2C1	52.4 ± 0.6